Isomers by computed energy, kJ/mol (electronic energies, gas phase; best shapes found; from a machine-learned potential, ±3 kJ/mol)

| isomer | energy |
|---|---|
| C/C(Cl)=C1\CSCO1 | 0 |
| C=C(OC=S)C(C)Cl | 31 |
| C/C(Cl)=C(\C)OC=S | 32 |

| isomer | energy |
|---|---|
| CCC(=N)C(C)(O)C=N | 0 |
| CCC(N)/N=C\C(C)=O | 23 |
| CC[C@@]1(N)N=C[C@@]1(C)O | 57 |
| CC[C@@]1(N)N[C@H]2O[C@]21C | 115 |